Easiest reactions found, calculated (gas phase, electronic energies; products apart; closed-shell steps only; from a machine-learned potential)

Reactions of COP(=O)(OC)Oc1ccc(C(C)=O)o1

| product | barrier (kcal/mol) | reaction energy (kcal/mol) | kind |
|---|---|---|---|
| C=C(O)c1ccc(OP(=O)(OC)OC)o1 | 67.9 ± 1.1 | 14.0 ± 1.1 | [1,3] hydrogen shift |

* * *

Reactions of CCc1ccc(OP(=O)(O)O)o1

| product | barrier (kcal/mol) | reaction energy (kcal/mol) | kind |
|---|---|---|---|
| CCc1ccc(OP(=O)([O-])[OH2+])o1 | 49.3 ± 0.8 | 33.0 ± 0.8 | [1,3] hydrogen shift |

* * *

Reactions of NC(=O)c1ccco1

| product | barrier (kcal/mol) | reaction energy (kcal/mol) | kind |
|---|---|---|---|
| N=C(O)c1ccco1 | 46.5 ± 0.6 | 11.7 ± 0.6 | [1,3] hydrogen shift |
| N=C=O.c1ccoc1 | 76.1 ± 0.6 | 19.9 ± 0.6 | loss of isocyanic acid |
| NC(=O)C=C=CC=O | 91.5 ± 0.6 | 30.5 ± 0.6 |  |
| NC1C=CC(=C=O)O1 | 97.0 ± 0.6 | 46.8 ± 0.6 | [1,5] shift of a group |
| C=C=CC(=O)C(N)=O | 99.5 ± 0.6 | 28.9 ± 0.6 |  |
| NC1=C=CC(C=O)O1 | 106.7 ± 2.1 | 68.1 ± 0.6 | sigmatropic shift |

* * *

Reactions of C[Si](C)(C)c1ccc(Br)o1

| product | barrier (kcal/mol) | reaction energy (kcal/mol) | kind |
|---|---|---|---|
| C[Si](C)(C)C=C=CC(=O)Br | 69.6 ± 0.7 | 13.4 ± 0.7 |  |
| C[Si]1(C)C[C@@]12C=C[C@@H](Br)O2 | 77.5 ± 0.7 | 33.7 ± 0.7 |  |
| Brc1ccco1.C=[Si](C)C | 89.7 ± 0.7 | 57.5 ± 0.7 |  |
| C.C=[Si](C)c1ccc(Br)o1 | 94.3 ± 0.7 | 52.6 ± 0.7 | loss of methane |
| C[Si](C)(C)C(=O)C=C=CBr | 95.8 ± 0.7 | 33.0 ± 0.7 |  |
| C[Si](C)(Br)Cc1ccco1 | 126.5 ± 0.7 | -33.2 ± 0.7 |  |

* * *

Reactions of C#Cc1ccc(Cl)o1

| product | barrier (kcal/mol) | reaction energy (kcal/mol) | kind |
|---|---|---|---|
| C#CC=C=CC(=O)Cl | 77.2 ± 0.6 | 18.5 ± 0.6 |  |
| C#CC(=O)C=C=CCl | 93.7 ± 0.6 | 30.9 ± 0.6 |  |
| C=C=C1C=C=C(Cl)O1 | 148.5 ± 0.6 | 62.3 ± 0.6 | [1,5] hydrogen shift |

* * *

Reactions of COP(=O)(OC)c1ccc(C#N)o1

| product | barrier (kcal/mol) | reaction energy (kcal/mol) | kind |
|---|---|---|---|
| COP(=O)(C=C=CC(=O)C#N)OC | 90.8 ± 0.9 | 27.4 ± 0.9 |  |
| COP1(O)=C2OC(C#N)=CC2CO1 | 93.3 ± 0.9 | 54.7 ± 0.9 |  |
| COP(=O)(C#CCC(=O)C#N)OC | 101.2 ± 0.9 | 34.0 ± 0.9 |  |

* * *

Reactions of COC(=O)c1ccc(C(F)F)o1

| product | barrier (kcal/mol) | reaction energy (kcal/mol) | kind |
|---|---|---|---|
| COC(=O)C=C=CC(=O)C(F)F | 90.9 ± 0.8 | 28.9 ± 0.9 |  |
| COC(=O)C(=O)/C=C\C=C(F)F | 91.4 ± 0.8 | 18.9 ± 0.8 |  |

* * *

Reactions of CS(=O)(=O)c1ccc(C(F)(F)F)o1

| product | barrier (kcal/mol) | reaction energy (kcal/mol) | kind |
|---|---|---|---|
| C=S(=O)(O)c1ccc(C(F)(F)F)o1 | 63.8 ± 0.9 | 46.4 ± 0.9 | [1,3] hydrogen shift |
| CS(=O)(=O)C=C=CC(=O)C(F)(F)F | 89.8 ± 0.9 | 27.5 ± 0.9 |  |
| CS(=O)(=O)C(=O)C=C=CC(F)(F)F | 92.5 ± 0.9 | 26.7 ± 0.9 |  |